[3+2] cycloaddition, calculated reaction energy (gas phase, no zero-point energy; relative to separate molecules; closed-shell steps only; ±0.8 kcal/mol)

(reaction energy; kcal/mol)
C=[O+][O-].COS(=O)(=O)OC | COS1(=O)(OC)OCOO1 | -1.3
C=[N+](C)[O-].COS(=O)(=O)OC | COS1(=O)(OC)OCN(C)O1 | +33.7
COS(=O)(=O)OCCF.O=[O+][O-] | COS1(=O)(OCCF)OOOO1 | +60.1
C#[N+][O-].COS(=O)(=O)OC | COS1(=O)(OC)OC=NO1 | +12.5
COS(=O)(=O)OCC(=O)O.O=[O+][O-] | COS(=O)(=O)OCC1(O)OOOO1 | +18.8
C=CCCOS(=O)(=O)OC.O=[O+][O-] | COS(=O)(=O)OCCC1COOO1 | -56.7